Calculated relative energies of isomers, eV (gas phase, electronic energies; best shapes found)

isomer,energy
CC(=N)NCC(C)Cl,0.00
CC(=N)C(C)(Cl)CN,0.35 ± 0.02
C[C@]1(Cl)CN[C@@]1(C)N,0.80 ± 0.02

---

isomer,energy
O=C1[C@@H]2BCO[C@@]1(O)C2=S,0.00
OC12OCBC1=[O+]C=C2[S-],1.01 ± 0.09
O=C(BCO)C(=O)C1=CS1,1.58 ± 0.03
O=C1BCOC1(O)C1=CS1,1.75 ± 0.03